Ring closure (ring of 4), calculated (electronic energies, gas phase; closed-shell steps only)

barrier, reaction energy in kcal/mol
CS/C=C\C(=O)O → CSC1C=C(O)O1: 56.2 ± 0.5, +40.2 ± 0.5
C=NC(=C=CC)C(C)=O → C/C=C1/CN=C1C(C)=O: 30.0 ± 0.6, -10.8 ± 0.6
O=C(O)/C=C/c1ccc(F)cc1 → OC1=CC(c2ccc(F)cc2)O1: 59.8 ± 0.8, +45.1 ± 0.8
C=C(N)C(=C)C(=C)OC → C=C(OC)C1=C(N)CC1: 40.6 ± 0.6, +0.4 ± 0.6
C/C=C/C1=NCOC1 → CC1C=C2COCN21: 54.9 ± 0.6, +35.4 ± 0.6
C=C(O)C=C=O → O=C1C=C(O)C1: 24.8 ± 0.2, -0.8 ± 0.2
C=C(Cl)/N=C(\O)F → OC1(F)CC(Cl)=N1: 45.9 ± 0.5, +6.1 ± 0.5
C=C/C(=N\C)NC → CNC1=CCN1C: 59.9 ± 0.5, +20.5 ± 0.5
C=CC1=C(CC)CNO1 → CCC12CC=C1ONC2: 55.6 ± 0.6, +24.6 ± 0.6
O=C=C=N/C(Cl)=C/[SiH3] → O=C=C1N=C(Cl)C1[SiH3]: 31.6 ± 0.6, -12.0 ± 0.6